Computed barriers for different R in [R]CF with dimethylamine (electronic energies, gas phase; reactants and products apart; closed-shell steps only; lowest routes found; machine-learned potential, ±0.5 kcal/mol)

R = 2-hydroxyethyl: CNC.OCCCF → CN(C)CCCO.F

barrier, reaction energy (kcal/mol)
- ethyl  58.9  -7.1
- isopropyl  60.2  -7.2
- H  58.4  -9.9
- 2-hydroxyethyl  52.2  -6.7
- aminomethyl  57.0  -7.9